Easiest reactions found, calculated (gas phase, electronic energies; products apart; machine-learned potential, ±0.02 eV)

{
 "reactant": "SNC1(Br)CCC1",
 "reactions_ev": [
  {
   "product": "Br.[S-][NH+]=C1CCC1",
   "barrier": 0.61,
   "reaction_energy": 0.98,
   "type": "loss of hydrogen bromide"
  },
  {
   "product": "CCC/C(Br)=[NH+]/[S-]",
   "barrier": 2.51,
   "reaction_energy": 0.04
  }
 ]
}